Isomers, calculated energies in kcal/mol (electronic energies, gas phase; best shapes found; machine-learned potential, ±0.5 kcal/mol)

COC(CCC=N)=C(C)C  0.0
COC(C/C=C/N)=C(C)C  2.0
CO[C@]1(C(C)C)C[C@H]1C=N  8.2

NC1SCC2=C1OC(=S)C2  0.0
NC1SC/C(=C/C=S)C1=O  5.8
N=CC1=C(CS)CC(=S)O1  7.7

O=CC(=O)C(F)F  0.0
O=CC(O)=C(F)F  2.2
O=C[C@]1(F)O[C@@H]1F  15.8
F[C@H]1O[C@H]2O[C@]21F  39.2

CN1CCC(=O)C1  0.0
CN(C)/C=C/C=O  10.5
CN1CC=C(O)C1  13.6
CN(C)CC=C=O  23.0
CN(C)CC#CO  54.4
C[NH+](C)CC#C[O-]  60.3